Calculated reactions (electronic energies, gas phase; from a machine-learned potential)

Start: [N-]=[N+]=NC(=O)CC(F)F

| product | barrier (kJ/mol) |
|---|---|
| FC(F)Cc1nnno1 | 79 ± 3 |
| N#N.O=C=NCC(F)F | 117 ± 3 |
| O=C=CC(F)F.[N-]=[N+]=N | 266 ± 3 |
| F.[N-]=[N+]=NC(=O)/C=C/F | 268 ± 3 |
| [N-]=[N+]=N/C(O)=C\C(F)F | 300 ± 3 |

Start: C/N=C(\C)BO

| product | barrier (kJ/mol) |
|---|---|
| C/[NH+]=C(\C)B[O-] | 67 ± 2 |
| CC1B(O)N1C | 238 ± 2 |

Start: NC1=C(O)C1

| product | barrier (kJ/mol) |
|---|---|
| C=C(O)[C]N | 102 ± 1 |
| CC(N)=C=O | 249 ± 2 |
| NC1=CC1=O.[H][H] | 270 ± 1 |
| N=C1CC1=O.[H][H] | 287 ± 2 |
| CC(O)=C=N | 318 ± 2 |
| N=C1C=C1O.[H][H] | 319 ± 2 |
| NC1C=C1O | 333 ± 2 |

Start: C=NC(C)(O)N(C)O

| product | barrier (kJ/mol) |
|---|---|
| C=N.CC(=O)N(C)O | 177 ± 2 |
| C/C(O)=N\CN(C)O | 190 ± 2 |
| C/N=C(/C)O.C=NO | 190 ± 3 |
| C=NC(=O)N(C)C.O | 242 ± 2 |
| C=NC(C)(O)N=C.O | 260 ± 2 |
| C=NC(C)=O.CNO | 294 ± 2 |

Start: Nc1ccc(C2C=CC=C2)cc1

| product | barrier (kJ/mol) |
|---|---|
| Nc1ccc(C2=CC=CC2)cc1 | 113 ± 4 |
| NC1=CC2=C(C=C1)[C@H]1CC=C[C@@H]21 | 297 ± 9 |
| N=C1C=CC(C2C=CC=C2)=CC1 | 377 ± 9 |

Start: C[C@]1([SiH3])CC[C@@H](Cl)O1

| product | barrier (kJ/mol) |
|---|---|
| CC1([SiH3])CC=CO1.Cl | 153 ± 2 |
| C[C@@H]1CC[C@@H](Cl)O[SiH2]1 | 220 ± 2 |
| C=C([SiH3])CCC(O)Cl | 255 ± 2 |
| CC(O)([SiH3])C/C=C/Cl | 369 ± 2 |